Reactions found by calculation (gas phase, no zero-point energy; from a machine-learned potential)

NC/[N:1]=N/C(=C=S)[NH2:2] → NC[NH:1]/N=C(/C#[S+])[NH-:2] ([1,4] hydrogen shift): broken N2–H3; formed N1–H3; ΔE = 84 ± 9 kJ/mol, activation energy 118 ± 2 kJ/mol

NC(=C=S)/[N:2]=N/[CH2:1]N → NC(=C=S)[NH:2]/N=[CH:1]/N ([1,3] hydrogen shift): broken C1–H3; formed N2–H3; ΔE = -9 ± 2 kJ/mol, activation energy 273 ± 2 kJ/mol

NC/N=N/C([NH2:1])=[C:2]=S → NC/N=N/C(=[NH:1])[CH:2]=S ([1,3] hydrogen shift): broken N1–H3; formed C2–H3; ΔE = -18 ± 2 kJ/mol, activation energy 284 ± 9 kJ/mol